Calculated reactions, lowest barriers found (gas phase, no zero-point energy; products apart; from a machine-learned potential)

Reactions of C[C@@](F)([C@@H]1CS1)[C@@H](Cl)N=O
  C=C(F)C1CS1.O/N=C/Cl   activation energy 52.0 ± 0.7 kcal/mol, reaction energy 12.4 ± 0.7 kcal/mol
  C[C@@](F)(/C=C/S)[C@@H](Cl)N=O   activation energy 58.4 ± 2.1 kcal/mol, reaction energy 3.1 ± 0.7 kcal/mol
  C=C(S)[C@@](C)(F)[C@@H](Cl)N=O   activation energy 62.2 ± 2.1 kcal/mol, reaction energy 3.2 ± 0.7 kcal/mol
  C=C([C@@H]1CS1)[C@@H](Cl)N=O.F   activation energy 62.5 ± 0.7 kcal/mol, reaction energy 16.8 ± 0.7 kcal/mol  (loss of hydrogen fluoride)
  C[C@](F)(/C(Cl)=N\O)[C@@H]1CS1   activation energy 63.0 ± 0.7 kcal/mol, reaction energy -11.7 ± 0.7 kcal/mol  ([1,3] hydrogen shift)
  C/C(=C(/Cl)N=O)C1CS1.F   activation energy 63.2 ± 0.7 kcal/mol, reaction energy 9.9 ± 0.7 kcal/mol  (loss of hydrogen fluoride)